Calculated barriers (gas phase, no zero-point energy; ±2 kJ/mol)

product, barrier (kJ/mol)

CC1(C#N)NCO1
C=N.CC(=O)C#N	169  (retro-[2+2] cycloaddition)
C=O.CC(=N)C#N	183  (retro-[2+2] cycloaddition)
CC(=C=N)NC=O	307